Calculated reactions, lowest barriers found (gas phase, no zero-point energy; products apart; closed-shell steps only)

**CC(C=S)/N=C\O**
1. C[C@@H]1[C@H](S)N1C=O; barrier 26.8 ± 0.5 kcal/mol; ΔE = 4.8 ± 0.5 kcal/mol
2. C/C(CS)=N/C=O; barrier 31.8 ± 0.5 kcal/mol; ΔE = -12.6 ± 0.5 kcal/mol
3. C[C@@H]1N=CO[C@@H]1S; barrier 32.6 ± 0.5 kcal/mol; ΔE = -12.6 ± 0.5 kcal/mol
4. C/C=N\C=O.C=S; barrier 54.6 ± 0.5 kcal/mol; ΔE = 20.2 ± 0.5 kcal/mol
5. C.O=C/N=C\C=S; barrier 59.5 ± 0.5 kcal/mol; ΔE = 14.7 ± 0.5 kcal/mol  (loss of methane)

---

**O=C1CC(F)(Cl)S1**
1. O=C(Cl)CC(F)=S; barrier 46.4 ± 0.6 kcal/mol; ΔE = -0.1 ± 0.5 kcal/mol
2. C=C(F)Cl.O=C=S; barrier 48.5 ± 0.5 kcal/mol; ΔE = 0.7 ± 0.5 kcal/mol  (retro-[2+2] cycloaddition)
3. C=C=O.FC(=S)Cl; barrier 52.9 ± 0.5 kcal/mol; ΔE = 34.1 ± 0.5 kcal/mol  (retro-[2+2] cycloaddition)
4. O=C(F)CC(=S)Cl; barrier 53.3 ± 0.5 kcal/mol; ΔE = -4.5 ± 0.5 kcal/mol
5. Cl.O=C1C=C(F)S1; barrier 54.8 ± 0.5 kcal/mol; ΔE = 25.3 ± 0.5 kcal/mol  (loss of hydrogen chloride)
6. OC1=CC(F)(Cl)S1; barrier 86.2 ± 0.5 kcal/mol; ΔE = 24.4 ± 0.5 kcal/mol  ([1,3] hydrogen shift)

---

**N#COCC=N**
1. C=C=N.N=C=O; barrier 48.1 ± 0.4 kcal/mol; ΔE = -7.4 ± 0.4 kcal/mol  (loss of isocyanic acid)
2. N=C1N=CCO1; barrier 54.5 ± 0.4 kcal/mol; ΔE = -24.0 ± 0.4 kcal/mol
3. C=C=N.N#CO; barrier 72.8 ± 0.5 kcal/mol; ΔE = 17.2 ± 0.4 kcal/mol
4. C#N.N=CC=O; barrier 77.7 ± 2.0 kcal/mol; ΔE = 0.7 ± 0.4 kcal/mol  (loss of hydrogen cyanide)
5. NC1=N[C]OC1; barrier 96.1 ± 2.1 kcal/mol; ΔE = 11.4 ± 0.4 kcal/mol
6. C#N.COC#N; barrier 104.7 ± 0.4 kcal/mol; ΔE = 7.2 ± 0.4 kcal/mol  (loss of hydrogen cyanide)

---

**O=CCC(CC=O)c1ccc(C(F)(F)F)cc1**
1. O[C@@H]1C[C@H](c2ccc(C(F)(F)F)cc2)C=CO1; barrier 37.0 ± 1.2 kcal/mol; ΔE = -2.0 ± 1.2 kcal/mol

---

**NCCC(F)CC=O**
1. F.NCC/C=C\C=O; barrier 54.8 ± 0.6 kcal/mol; ΔE = 12.5 ± 0.6 kcal/mol  (loss of hydrogen fluoride)
2. F.NCC/C=C/C=O; barrier 56.1 ± 0.6 kcal/mol; ΔE = 9.5 ± 0.6 kcal/mol  (loss of hydrogen fluoride)
3. N[C]CC(F)CCO; barrier 57.9 ± 0.6 kcal/mol; ΔE = 34.3 ± 0.6 kcal/mol
4. F.NC/C=C/CC=O; barrier 61.2 ± 0.6 kcal/mol; ΔE = 13.8 ± 0.6 kcal/mol  (loss of hydrogen fluoride)
5. C=CC(F)CC=O.N; barrier 63.2 ± 0.6 kcal/mol; ΔE = 15.4 ± 0.6 kcal/mol  (loss of ammonia)
6. CC(F)CCNC=O; barrier 67.1 ± 0.6 kcal/mol; ΔE = -18.8 ± 0.6 kcal/mol
7. C=C(F)CCN.C=O; barrier 74.8 ± 0.6 kcal/mol; ΔE = 28.0 ± 0.6 kcal/mol  (loss of formaldehyde)
8. N[C@@H]1C[C@@H](F)C[C@H]1O; barrier 77.3 ± 0.6 kcal/mol; ΔE = -8.6 ± 0.6 kcal/mol
9. C=N.CC(F)CC=O; barrier 107.7 ± 0.6 kcal/mol; ΔE = 19.7 ± 0.6 kcal/mol

---

**C=C1OCCO[C@@H](C)[C@H]1C**
1. C=CO[C@@H](C)[C@@H](C)C(C)=O; barrier 57.5 ± 0.4 kcal/mol; ΔE = -7.7 ± 0.4 kcal/mol
2. C=COCCO/C(C)=C/C; barrier 59.9 ± 0.4 kcal/mol; ΔE = 14.5 ± 0.4 kcal/mol
3. C=COC(=C)[C@H](C)[C@H](C)O; barrier 75.3 ± 0.4 kcal/mol; ΔE = 6.6 ± 0.4 kcal/mol
4. C=CO[C@@H](C)[C@@H](C)C(=C)O; barrier 75.6 ± 0.4 kcal/mol; ΔE = 4.2 ± 0.4 kcal/mol
5. C=C=C(C)C(C)OCCO; barrier 80.1 ± 0.4 kcal/mol; ΔE = 20.8 ± 0.4 kcal/mol